Isomers, calculated energies in kJ/mol (gas phase, no zero-point energy; best shapes found; ±3 kJ/mol)

O=P(O)(O)OCCCF  0
OP1(O)(F)OCCCO1  32
OP1(O)(O)OCCC1F  111
O=P([O-])([OH2+])OCCCF  127
OP1(O)(O)OC1CCF  189

C/N=C1/C(Cl)C(=N)CCN1N  0
C/N=C(/CCl)N(N)CCC#N  3
C=CC(=N)C(Cl)/C(=N\N)NC  27
C=N/C(=N\N)C(Cl)C(=N)CC  29
CCN(N)/C(=N\C)C(Cl)C#N  34
C=N[C@@]12[C@H](Cl)[C@]1(N)CCN2N  79

COC1=CCCC(CN)O1  0
CO/C=C/CCC(=O)CN  23
C=CC(OC)OC(=C)CN  108

CC(S)(Cl)N=O  0
CC1(Cl)SN1O  19
CC([S-])(Cl)[NH+]=O  50
C/C(S)=N\OCl  101